Isomers by computed energy, kJ/mol (gas phase, electronic energies; best shapes found; machine-learned potential)

| isomer | energy |
|---|---|
| CC(=O)CPc1ccc(F)cc1 | 0 |
| CC1(O)CP1c1ccc(F)cc1 | 58 ± 4 |
| CC(=O)C/P=C1\C=CC(F)=CC1 | 122 ± 4 |

| isomer | energy |
|---|---|
| CC1NCP(CCl)O1 | 0 |
| CC(=O)NCPCCl | 12 ± 2 |
| C=[PH](Cl)CNC(C)=O | 41 ± 2 |
| C/C(O)=N\CPCCl | 65 ± 2 |

| isomer | energy |
|---|---|
| COC(=O)CN(C)C(C)C | 0 |
| COC(=O)C(C)(C)N(C)C | 3 ± 3 |
| COC1(O)CN(C)C1(C)C | 94 ± 3 |

| isomer | energy |
|---|---|
| CSPCC(=O)O | 0 |
| CSP1CC(O)O1 | 39 ± 2 |
| C=C(O)OPSC | 80 ± 2 |
| CSPC=C(O)O | 83 ± 2 |

| isomer | energy |
|---|---|
| COC(=O)CP | 0 |
| COPCC=O | 34 ± 2 |
| COC1CPO1 | 72 ± 2 |
| CO/C(O)=C/P | 96 ± 2 |
| C=C(OC)OP | 103 ± 2 |
| COC1(O)CP1 | 125 ± 2 |

| isomer | energy |
|---|---|
| CPCC=O | 0 |
| CC1COP1 | 24 ± 1 |
| C/P=C/CO | 56 ± 1 |
| C/P=C\CO | 62 ± 1 |
| CPC1CO1 | 111 ± 1 |